Reactions found by calculation (gas phase, no zero-point energy; relative to separate molecules; ±0.8 kcal/mol)

CCN=C=[C:2]=C/N=C\[CH3:1]>>CCN=C=[CH:2]/C=N\C=[CH2:1]
broken C1–H3; formed C2–H3
barrier 27.2 kcal/mol   energy change -15.3 kcal/mol

CC[N:2]=C=C=C/N=[CH:1]\C>>CC[N:2]1C#CC=N[CH:1]1C
formed C1–N2
barrier 32.5 kcal/mol   energy change 20.7 kcal/mol

C1CC(C[BH2:3])C1.S=C(Br)S[CH:2]=[CH2:1]>>S=C(Br)S[CH2:2][CH2:1][BH:3]CC1CCC1
broken B3–H4; formed C1–B3, C2–H4
barrier -2.1 kcal/mol   energy change -38.9 kcal/mol

BC[CH:3]1CCC1.S=C(Br)S[CH:2]=[CH2:1]>>BC[C:3]1([CH2:1][CH2:2]SC(=S)Br)CCC1
broken C3–H4; formed C1–C3, C2–H4
barrier 78.2 kcal/mol   energy change -31.0 kcal/mol

BCC1C[CH2:3]C1.S=C(Br)S[CH:2]=[CH2:1]>>BC[C@H]1C[C@@H:3]([CH2:1][CH2:2]SC(=S)Br)C1
broken C3–H4; formed C1–C3, C2–H4
barrier 79.0 kcal/mol   energy change -31.3 kcal/mol